Easiest reactions found, calculated (electronic energies, gas phase; products apart; closed-shell steps only; ±0.5 kcal/mol)

reaction, reaction energy, barrier (kcal/mol)
N#CC(Br)CCl>>C=C(Br)C#N.Cl,17,67
N#CC(Br)CCl>>N#CCC(Cl)Br,-1,84
N#CC(Br)CCl>>CC(Cl)(Br)C#N,4,88
N#CC(Br)CCl>>Cl/C=C/Br.[C-]#[NH+],43,106